[R]CC(=O)CC(O)Cl: computed barriers for 5 substituents R (gas phase, no zero-point energy; closed-shell steps only; lowest routes found; from a machine-learned potential, ±3 kJ/mol)

R = methoxymethyl: COCCC(=O)CC(O)Cl → COCCC(C)=O.O=CCl

barrier, kJ/mol
CN(C)CC(=O)CC(O)Cl → CC(=O)CN(C)C.O=CCl: 394
COCCC(=O)CC(O)Cl → COCCC(C)=O.O=CCl: 377
NCC(=O)CC(O)Cl → CC(=O)CN.O=CCl: 382
CP(C)CC(=O)CC(O)Cl → CC(=O)CP(C)C.O=CCl: 398
C=C(C)CC(=O)CC(O)Cl → C=C(C)CC(C)=O.O=CCl: 396